[1,6] hydrogen shift, calculated (electronic energies, gas phase; closed-shell steps only)

barrier, reaction energy in kJ/mol
C=C=NC(F)=C=C(F)CN | C=C[N-]C(F)=C=C(F)C=[NH2+] | 175 ± 3 | 16 ± 3
CC(C)C(=C=C=C=O)N(C)N | CC(C)C(=C=C=C[O-])[N+](C)=N | 193 ± 3 | -12 ± 3
C=CC(C)=C=NCC | C/C=N\[C]/C(C)=C\C | 239 ± 3 | 86 ± 2
C=C(C(=O)C#CC)N(N)P | C=C=C=C([O-])/C(C)=[N+](\N)P | 254 ± 3 | 103 ± 3
C[N+](C)([O-])CC[N+](=O)[O-] | [CH2-][N+](C)([O-])CC[N+](=O)O | 298 ± 9 | 269 ± 9
O=C=CC1=CCCCN1 | O[C]/C=C1\C=CCCN1 | 313 ± 3 | 205 ± 3